[1,2] shift of a group, calculated (electronic energies, gas phase; closed-shell steps only)

reaction energy, barrier in kcal/mol
C=NCCCC(=C)CC | C=C(CC)CC[N+](=C)[CH2-] | +36 ± 1 | 84 ± 2
CC1(N)C=CC(=N)S1 | CC1C=C([NH-])SC1=[NH2+] | +42 ± 1 | 65 ± 1
BC(C)(C)N(C)C | C[BH2-]C(C)=[N+](C)C | -7 ± 1 | 11 ± 1
C[C@]1(N)CNO[C@H]1F | CC1(N)C[NH+]([O-])C1F | +36 ± 1 | 64 ± 2
CSC(=C=S)N=O | CSC(=S)C#[N+][O-] | -16 ± 1 | 38 ± 1
COC1=CN(O)SC1 | COC1=C/S(=N/O)C1 | +40 ± 1 | 87 ± 2
C[C@@](N)(S)[C@@](C)(O)BC(=N)O | C[BH-](C(=N)O)C(=[OH+])C(C)(N)S | -2 ± 1 | 10 ± 1
CC1(SF)CCC(Cl)=C1F | CC1=C(F)[C-](Cl)CC[S+]1F | +14 ± 1 | 53 ± 1
C=C(C)SC(=O)C(=N)CO | C=C(C)SC(=O)N[C]CO | +32 ± 1 | 68 ± 1
CC12CCC(=C1Br)NOC2 | CC12CC[NH+]([C-]=C1Br)OC2 | -16 ± 2 | 35 ± 2
C=C(Br)P(CC)CO | C=C(Br)P(=C)(O)CC | -1 ± 1 | 74 ± 2
OB1OCC2N=C12 | OB1OCC2[C]N12 | +7 ± 1 | 22 ± 1